Calculated barriers (electronic energies, gas phase; relative to separate molecules; closed-shell steps only; from a machine-learned potential)

reaction, barrier (kcal/mol)
CC#C[C@H](N)[C@@H](C)CC>>C=C=[C-][C@H]([NH3+])[C@@H](C)CC,62.3 ± 0.6
CC#C[C@H](N)[C@@H](C)CC>>CC#C/C=C(/C)CC.N,76.2 ± 0.7
CC#C[C@H](N)[C@@H](C)CC>>C#CC.CCC(C)C=N,78.5 ± 0.6
CC#C[C@H](N)[C@@H](C)CC>>CC1=C[C@H](N)[C@@H](C)CC1,79.4 ± 0.6
CC#C[C@H](N)[C@@H](C)CC>>CC[C@@H]1C[C@H](C)[C-]2[NH2+][C@@H]21,80.3 ± 0.6
CC#C[C@H](N)[C@@H](C)CC>>C/C=C1/N[C@@H]1[C@@H](C)CC,91.2 ± 0.7
CCN(C)[C@H](C)[C@H](C)OC>>C=CC(C)N(C)CC.CO,68.8 ± 0.7
CCN(C)[C@H](C)[C@H](C)OC>>C/C=[N+](\C)C(C)CC.C[O-],99.2 ± 0.7
CCN(C)[C@H](C)[C@H](C)OC>>C=COC.CCN(C)CC,113.7 ± 0.7
CSC1=C(Br)SCC1>>CSC1(C(=S)Br)CC1,61.1 ± 2.1
CSC1=C(Br)SCC1>>C/C=C(/SC)C(=S)Br,73.1 ± 0.6
CSC1=C(Br)SCC1>>BrC1=CCCS1.C=S,73.4 ± 2.1
CSC1=C(Br)SCC1>>CSC1=C[S+](Br)[CH-]C1,84.6 ± 0.6
CC([SiH3])C#N.CCC1CCC1>>C[C@@H](C(=N)[C@H](C)[SiH3])C1CCC1,95.5 ± 0.8
CC1=CSCC=C1C[SiH3]>>C=C/C(C[SiH3])=C(/C)C=S,30.6 ± 0.6
CC1=CSCC=C1C[SiH3]>>CC1=C(C[SiH3])C=CSC1,51.5 ± 0.6
CC1=CSCC=C1C[SiH3]>>CC1=CSCCC12C[SiH2]2,51.8 ± 0.7
CC1=CSCC=C1C[SiH3]>>CC1C=[S+][CH-]C=C1C[SiH3],53.1 ± 0.6
CC1=CSCC=C1C[SiH3]>>CC1=C(C[SiH3])C[C@H]2S[C@@H]12,72.0 ± 0.6
CN(N)C(C)(F)C[SiH](C)C>>CN1N[Si](C)(C)CC1(C)F.[H][H],48.2 ± 0.7
CN(N)C(C)(F)C[SiH](C)C>>C=C(F)N(C)N.C[SiH](C)C,117.4 ± 0.7